Computed reactions, easiest found (electronic energies, gas phase; relative to separate molecules; products apart, ions in contact; closed-shell steps only; machine-learned potential)

product, reaction energy, barrier (kcal/mol)

Start: C/N=C1\CC1S
C=C(C=S)NC	-25.9 ± 0.4	22.1 ± 0.5
CN=C1C=C1.S	34.0 ± 0.4	76.3 ± 0.4

---

Start: C=C=C(C=C)C(F)CN
C=C1CC=C1C(F)CN	-4.3 ± 0.6	37.5 ± 0.6
C=CC1=CCNCC1F	-27.7 ± 0.6	68.5 ± 0.7
NCC(F)C1=CCC=C1	-31.9 ± 0.6	69.2 ± 0.6
C=C1/C(=C/C)C1(F)CN	14.6 ± 0.6	73.1 ± 2.1

---

Start: C=CON(C)O.CC1=C2SNC2=CO1
C=CON(C)OC12COC(C)=C1SN2	-11.4 ± 1.0	40.0 ± 1.0

---

Start: O[C@H]1C[C@@]2(S)P[C@@H]12
O[C@H]1CC(=S)[C@H]1P	-3.3 ± 0.5	44.3 ± 2.1
OC1CPC(=S)C1	-25.8 ± 0.5	57.4 ± 0.5
OPC1(S)C=CC1	-12.8 ± 0.5	57.8 ± 0.5
OC1C=C(S)PC1	-24.2 ± 0.5	59.6 ± 0.6
O=CCC1(S)CP1	-12.1 ± 0.5	71.4 ± 0.5
C[C@H](O)[C@@H]1PC1=S	1.2 ± 0.5	75.7 ± 0.5
C[C@@]1(S)P[C@H]1C=O	-15.2 ± 0.5	77.8 ± 0.5

---

Start: CC1(C)COCSC1NP
CC(C)(/C=N/P)COCS	15.3 ± 0.7	48.4 ± 0.8
C[C@]1([C@H](S)NP)CCOC1	3.3 ± 0.7	87.3 ± 0.8
CC(C)COCS/C=N/P	15.3 ± 0.7	102.9 ± 0.7
CC(C)COCS/C=N\P	14.1 ± 0.7	104.5 ± 0.7

---

Start: C/C(=N/N)C(C)CBr
Br.C=C(C)/C(C)=N\N	18.5 ± 0.6	57.3 ± 0.6
C=C(NN)C(C)CBr	11.1 ± 0.6	66.7 ± 0.6
C/C(=[NH+]/[NH-])C(C)CBr	21.0 ± 0.6	67.5 ± 0.6
CC#[N+][NH-].CCCBr	45.6 ± 0.6	85.3 ± 0.6
C.C/C(=C/CBr)N=N	22.9 ± 0.6	95.2 ± 0.6

---

Start: C#CC(C)(CO)C[SiH3]
C#CC1(C)CO[SiH2]C1.[H][H]	-10.1 ± 0.6	41.1 ± 0.6
C=C=C(C)C[SiH3].C=O	17.8 ± 0.6	45.2 ± 0.6
C=C=C(C)CO.C=[SiH2]	41.2 ± 0.6	62.3 ± 0.6
C=C1OCC1(C)C[SiH3]	-8.5 ± 0.6	77.9 ± 0.6
C#CC(C)C[SiH3].C=O	21.0 ± 0.6	93.8 ± 0.6

---

Start: FC1=[S+][BH2-][SiH2]CC1=S
FC1SB[SiH2]CC1=S	-31.1 ± 0.6	19.7 ± 0.6
FC1=C(S)C[SiH2]BS1	-26.3 ± 0.6	28.0 ± 0.6

---

Start: CC1=CCO1.NCC(=S)CO
C=C1OC[C@H]1S[C@H](CN)CO	-21.4 ± 0.8	23.6 ± 0.8
CC1=[O+]CC1.NC/C([S-])=C\O	20.7 ± 2.1	28.6 ± 2.1
C[C@]1([C@](S)(CN)CO)C=CO1	-21.2 ± 0.8	32.7 ± 0.8

---

Start: C[C@]1(CN)C[C@@]1(C)O
C=C(C)CC(C)=O.N	-5.8 ± 0.6	42.1 ± 0.6
C=C(O)C(C)(C)CN	-11.3 ± 0.6	67.4 ± 0.6
CC(=O)C(C)(C)CN	-20.5 ± 0.6	70.5 ± 0.6
CC(=O)CC(C)CN	-20.3 ± 0.6	72.1 ± 0.6
C.CC1(CN)CC1=O	25.0 ± 0.6	96.7 ± 0.6

---

Start: CNC/C=C(/F)ONC
C=N.CNCCC(=O)F	-45.5 ± 0.6	19.4 ± 0.7
CNCC(NC)C(=O)F	-59.8 ± 0.6	19.8 ± 2.1

---

Start: BrC1C[SiH2]S1.C[S+]1[BH-]2CC21
CSC1C[BH-]1[S+]1[SiH2]CC1Br	-17.2 ± 0.7	0.6 ± 0.7